Calculated start, saddle point and product (electronic energies, gas phase; from a machine-learned potential, ±0.5 kcal/mol)

C[C@@H]1NO[C@@H](N)N1 → CC(NO)NC=N

Start (Å)
C -0.1 -0.1 -2.2
C -0.0 -0.5 -0.8
N -1.4 -0.6 -0.1
O -1.0 -0.5 1.3
C 0.1 0.4 1.4
N 1.0 0.0 2.4
N 0.7 0.5 0.1
H 0.8 -0.0 -2.6
H -0.6 0.9 -2.3
H -0.7 -0.8 -2.8
H 0.4 -1.5 -0.7
H -1.9 0.3 -0.3
H -0.3 1.4 1.6
H 0.5 -0.1 3.3
H 1.5 -0.8 2.1
H 0.6 1.4 -0.3

Saddle point (Å), 35.2 kcal/mol above the start
C 0.0 -0.1 -2.1
C -0.0 -0.4 -0.6
N -1.3 -0.8 -0.2
O -1.4 -0.8 1.2
C 0.5 0.8 1.4
N 0.9 -0.3 2.1
N 0.4 0.8 0.1
H 1.0 0.2 -2.4
H -0.6 0.7 -2.4
H -0.3 -1.0 -2.7
H 0.7 -1.1 -0.3
H -2.0 -0.2 -0.6
H 0.6 1.8 1.9
H 1.0 -0.2 3.1
H 0.1 -1.0 1.8
H 0.0 1.7 -0.2

Product (Å), 1.1 kcal/mol from the start
C -0.0 -0.1 -2.1
C 0.0 -0.4 -0.6
N -1.3 -0.9 -0.2
O -1.2 -1.8 0.9
C 0.7 1.0 1.4
N 0.4 0.1 2.2
N 0.4 0.9 0.1
H 0.9 0.3 -2.4
H -0.8 0.6 -2.3
H -0.3 -1.0 -2.6
H 0.7 -1.2 -0.4
H -1.9 -0.1 0.1
H 1.2 1.9 1.6
H 0.7 0.4 3.2
H -0.7 -1.3 1.6
H 0.7 1.6 -0.5

Bond lengths, start to saddle to product (Å; atoms in order): O4-C5 1.46, 2.53, 3.35; N6-H15 1.01, 1.07, 1.82; O4-H15 2.62, 1.66, 0.98


C/C=C/ONC=C=O → CC(C=O)C(=O)C=N ([3,3] sigmatropic shift)

Start (Å)
C 0.3 2.3 -0.7
C 0.2 1.0 0.0
C 1.2 0.2 0.3
O 1.2 -1.0 0.9
N -0.2 -1.4 1.3
C -0.6 -2.3 0.3
C -1.6 -1.8 -0.5
O -2.5 -1.5 -1.1
H 0.1 3.2 -0.1
H 1.4 2.5 -1.1
H -0.3 2.4 -1.6
H -0.8 0.8 0.4
H 2.2 0.4 -0.1
H 0.0 -1.9 2.1
H -0.2 -3.2 0.1

Saddle point (Å), 10.5 kcal/mol above the start
C -0.1 1.9 -0.8
C 0.0 0.8 0.2
C 1.2 0.2 0.4
O 1.5 -0.8 1.2
N -0.0 -1.4 1.6
C -0.6 -1.9 0.4
C -1.0 -1.0 -0.6
O -1.5 -0.7 -1.6
H -0.5 2.8 -0.4
H 0.8 2.1 -1.4
H -0.9 1.6 -1.6
H -0.7 0.7 0.9
H 2.1 0.5 -0.2
H 0.3 -2.2 2.1
H -0.5 -2.9 0.1

Product (Å), -60.0 kcal/mol from the start
C -0.3 1.7 -0.6
C 0.2 0.5 0.2
C 1.7 0.5 0.2
O 2.4 0.6 1.2
N -1.0 -1.7 1.5
C -0.8 -1.9 0.3
C -0.2 -0.8 -0.5
O -0.1 -0.9 -1.7
H 0.1 2.6 -0.1
H 0.1 1.7 -1.6
H -1.4 1.8 -0.6
H -0.2 0.5 1.2
H 2.2 0.4 -0.8
H -1.4 -2.6 1.9
H -1.1 -2.7 -0.3

Bond lengths, start to saddle to product (Å; atoms in order): O4-N5 1.45, 1.67, 4.11; C2-C7 3.43, 2.17, 1.51


C#CSC(C)O → C=C=S.CC=O (loss of acetaldehyde)

Start (Å)
C 0.3 -0.3 2.6
C -0.6 -0.4 1.7
S -1.7 -0.5 0.5
C -0.7 0.4 -0.8
C 0.4 -0.5 -1.3
O -0.4 1.7 -0.5
H 1.0 -0.3 3.3
H -1.5 0.5 -1.6
H 1.1 -0.6 -0.4
H 1.0 0.0 -2.1
H 0.1 -1.4 -1.6
H 0.2 1.6 0.3

Saddle point (Å), 26.9 kcal/mol above the start
C 0.2 0.2 2.2
C -0.7 -0.5 1.7
S -1.8 -1.0 0.6
C -0.5 0.5 -0.9
C 0.5 -0.5 -1.4
O -0.1 1.4 -0.1
H 0.8 0.5 3.0
H -1.4 0.7 -1.4
H 1.1 -0.9 -0.6
H 1.1 0.0 -2.1
H -0.1 -1.3 -1.9
H 0.2 1.0 1.0

Product (Å), -4.1 kcal/mol from the start
C 0.0 -0.2 2.2
C -0.9 -0.9 1.7
S -2.0 -1.7 1.0
C -0.3 1.1 -1.2
C 0.6 -0.2 -1.5
O -0.1 1.8 -0.3
H 0.6 -0.6 3.1
H -1.1 1.2 -2.0
H 1.3 -0.3 -0.7
H 1.0 -0.1 -2.5
H -0.1 -1.0 -1.5
H 0.3 0.8 1.8

Bond lengths, start to saddle to product (Å; atoms in order): S3-C4 1.85, 2.48, 3.98; O6-H12 0.96, 1.20, 2.41; C1-H12 2.97, 1.41, 1.08